Lowest calculated barriers found (gas phase, no zero-point energy; reactants and products apart; closed-shell steps only; from a machine-learned potential)

From C=CC(/C=C(\C)O)OC

| product | barrier (kcal/mol) | reaction energy (kcal/mol) |
|---|---|---|
| C=C/C=C/C(C)O.C=O | 48 ± 1 | +10 ± 1 |
| CO[C@H]1[C@H](C)[C@H]1C(C)=O | 55 ± 1 | -7 ± 1 |
| CO[C@H]1[C@H]2C[C@](C)(O)[C@H]21 | 61 ± 2 | +13 ± 1 |
| C=C/C=C/C(C)=O.CO | 62 ± 1 | 0 ± 1 |
| C.C=CC(C=C=O)OC | 92 ± 1 | +15 ± 1 |
| C=C.CO/C=C/C(C)=O | 93 ± 1 | +8 ± 1 |

* * *

From CCC[C@](N)(NC)O[C@H](O)S

| product | barrier (kcal/mol) | reaction energy (kcal/mol) |
|---|---|---|
| CCCC(N)(O)NC.OC=S | 35 ± 1 | +5 ± 1 |
| CCCC(N)(NC)OC=S.O | 40 ± 1 | +7 ± 1 |

* * *

From C=C(C)COC(=O)OC.NO

| product | barrier (kcal/mol) | reaction energy (kcal/mol) |
|---|---|---|
| C=C(C)COC(=O)ON.CO | 52 ± 1 | +4 ± 1 |
| COC(=O)OCC(C)CON | 52 ± 1 | -15 ± 1 |
| COC(=O)OCC(C)CNO | 55 ± 1 | -20 ± 1 |

* * *

From CBC.COC(=O)OCS

| product | barrier (kcal/mol) | reaction energy (kcal/mol) |
|---|---|---|
| COC(OCS)OB(C)C | 14 ± 1 | -30 ± 1 |
| COB(C)C.O=COCS | 20 ± 1 | -32 ± 1 |
| CB(C)OCS.COC=O | 22 ± 1 | -33 ± 1 |
| CBOC(C)(OC)OCS | 29 ± 1 | -23 ± 1 |

* * *

From CNC1=C(N)C1.O=CSCS

| product | barrier (kcal/mol) | reaction energy (kcal/mol) |
|---|---|---|
| CN[C@]1([C@@H](O)SCS)CC1=N | 30 ± 1 | -22 ± 1 |
| CNC1=C(NC=O)C1.SCS | 33 ± 1 | -7 ± 1 |
| CNC1=CC1(N)OCSCS | 34 ± 1 | -7 ± 1 |
| CNC1(OCSCS)CC1=N | 41 ± 1 | -12 ± 1 |

* * *

From C=CC(OC=N)C(C)=O

| product | barrier (kcal/mol) | reaction energy (kcal/mol) |
|---|---|---|
| C/C=C\C(C)=O.N=C=O | 54 ± 1 | -11 ± 1 |
| C=C[C@H]1O[C@H](N)OC1=C | 64 ± 1 | +6 ± 1 |
| CC(=O)/C=C/CNC=O | 65 ± 1 | -18 ± 1 |
| C#N.C=CC(O)C(C)=O | 68 ± 1 | +11 ± 1 |
| C=C1OCCC1OC=N | 74 ± 2 | +2 ± 1 |
| CC(=O)[C@H]1OC=N[C@@H]1C | 77 ± 1 | -17 ± 1 |